Calculated relative energies of isomers, kcal/mol (gas phase, electronic energies; best shapes found; ±0.6 kcal/mol)

| isomer | energy |
|---|---|
| [CH2-]/C=C(/Cl)CCCO | 0.0 |
| C=CC(Cl)CCC[O-] | 0.4 |
| C=CC(Cl)C[CH-]CO | 22.2 |

| isomer | energy |
|---|---|
| C=C(C#CCl)C(N)=C=O | 0.0 |
| C=C=C=C(Cl)OC#CN | 47.3 |
| C=C=C=C(Cl)O[C]C=N | 65.5 |

| isomer | energy |
|---|---|
| C[C@@]1([O-])C[C@H](Cl)C[C@H]1CO | 0.0 |
| CC(=O)CC(Cl)CCC[O-] | 9.7 |
| CC(=O)CC(Cl)C[CH-]CO | 36.5 |

| isomer | energy |
|---|---|
| Cc1ccc(C(Cl)CCC[O-])cc1 | 0.0 |
| Cc1ccc([C-](Cl)CCCO)cc1 | 5.2 |
| Cc1ccc(C(Cl)C[CH-]CO)cc1 | 29.5 |
| Cc1ccc(C(Cl)CC[CH-]O)cc1 | 38.6 |

| isomer | energy |
|---|---|
| N=C(F)C1=CCOS1 | 0.0 |
| O=C/C=C1/SNC1F | 10.4 |
| N=C(F)C(=S)C1CO1 | 13.1 |
| O=CC[C-]1[S+]2NC12F | 15.2 |
| FC12N[S+]1[C-]2C1CO1 | 37.6 |

| isomer | energy |
|---|---|
| C[C@@H]1C[C@@H](C)O[C@@](C)(N)N1 | 0.0 |
| C/C(N)=N/[C@H](C)C[C@@H](C)O | 0.6 |
| CC(=N)O[C@H](C)C[C@@H](C)N | 4.3 |
| C/C=N/C(C)(N)OC(C)C | 13.6 |
| C=CCC(C)OC(C)(N)N | 16.7 |
| C[C@@H]1[CH-][C@@H](C)O[C@@](C)(N)[NH2+]1 | 69.0 |

| isomer | energy |
|---|---|
| [O-]C[C@H]1OCCC[C@H]1Cl | 0.0 |
| [O-]CCC[C@@H](Cl)[C@@H]1CO1 | 21.9 |
| OCCC[C-](Cl)C1CO1 | 28.0 |
| OCCCC(Cl)[C-]1CO1 | 31.7 |
| [CH2-]O[C@@H]1OCCC[C@H]1Cl | 34.6 |

| isomer | energy |
|---|---|
| O=C1OCCC1P | 0.0 |
| O=CC1CCOP1 | 2.5 |
| C=CC(P)C(=O)O | 6.8 |
| OC1=C(P)CCO1 | 18.1 |
| O=CCC(P)C=O | 20.0 |
| POC1=CCCO1 | 23.2 |
| O=C=CCCOP | 26.2 |
| O[C@@]12OCC[C@@H]1P2 | 27.6 |
| O=C=C(P)CCO | 27.8 |
| O=C1PC1CCO | 38.8 |

| isomer | energy |
|---|---|
| C=C1[C@@H](N)[C@@]1(F)C=O | 0.0 |
| C#CC(N)/C(F)=C/O | 1.3 |
| C#C[C@@H](N)[C@@H](F)[C]O | 43.5 |

| isomer | energy |
|---|---|
| CC(=O)SC(C)C(=S)CO | 0.0 |
| CC(=O)S/C(CO)=C(/C)S | 1.5 |
| CC(=O)S/C(C)=C(\S)CO | 4.4 |
| CC(=O)S[C@@H](C)[C@]1(S)CO1 | 15.6 |